Easiest reactions found, calculated (electronic energies, gas phase; relative to separate molecules; from a machine-learned potential, ±2 kJ/mol)

# C1=CC(C2CC2)CC1.CC(=O)O

| product | reaction energy (kJ/mol) | barrier (kJ/mol) |
|---|---|---|
| CC(=O)O[C@@H]1CCC[C@H]1C1CC1 | -64 | 135 |
| CC(=O)O[C@@H]1CC[C@@H](C2CC2)C1 | -61 | 143 |
| CC(O)(O)[C@@H]1C=CC[C@H]1C1CC1 | -7 | 190 |
| O=C(O)C[C@@H]1CC[C@@H](C2CC2)C1 | -87 | 336 |